Isomers by computed energy, kcal/mol (electronic energies, gas phase; best shapes found; machine-learned potential, ±0.6 kcal/mol)

| isomer | energy |
|---|---|
| CC1CC(=O)C1=S | 0.0 |
| O=C1CC(C=S)C1 | 1.1 |
| C=C(O)CC=C=S | 9.4 |
| O[C@@]12C[C@@H]1CC2=S | 16.1 |
| O[C@]12C[C@H](C1)C2=S | 27.5 |
| O=C1CC([C]S)C1 | 46.4 |

| isomer | energy |
|---|---|
| C[C@@H]1C(=O)CC[C@]12CCNS2 | 0.0 |
| CC1=C(CCNS)CCC1=O | 9.1 |
| CC1=C(CC[NH2+][S-])CCC1=O | 18.1 |

| isomer | energy |
|---|---|
| C=C1CNCCC1(C)[SiH3] | 0.0 |
| [SiH3][C@@]12CCNC[C@@H]1CC2 | 6.0 |
| C=NC[C@@H]1CC[C@@]1(C)[SiH3] | 20.2 |
| [SiH3]C12CC[NH2+]C[C-]1CC2 | 80.8 |

| isomer | energy |
|---|---|
| CC1=CC(=S)C(C)=NC1 | 0.0 |
| C=NC(C)C(=S)C#CC | 47.8 |
| CC1=C=C(S)C(C)=NC1 | 48.9 |
| C=C1NCC(C)=C=C1S | 55.2 |
| CC1=C=C([S-])C(C)=[NH+]C1 | 58.3 |

| isomer | energy |
|---|---|
| FCC1(Cl)N=C(Cl)CO1 | 0.0 |
| F[C@@H]1N=C(Cl)CO[C@@H]1Cl | 1.4 |
| F[C@@H]1OCC(Cl)=N[C@H]1Cl | 2.3 |
| F[C@@H](Cl)[C@@H]1N=C(Cl)CO1 | 2.7 |
| O=C[C@@H](Cl)/N=C/[C@@H](F)Cl | 14.3 |
| O=C[C@H](Cl)/N=C\[C@@H](F)Cl | 18.0 |
| OC/C(Cl)=N\C=C(\F)Cl | 21.8 |

| isomer | energy |
|---|---|
| C/N=C1\CCC1[SiH2]Cl | 0.0 |
| CNC1=C([SiH2]Cl)CC1 | 2.1 |
| C/N=C\[C@@H]1C[C@@H]1[SiH2]Cl | 7.8 |